Calculated reactions and barriers (gas phase, electronic energies; products apart, ions in contact; closed-shell steps only; machine-learned potential)

CC(C)(N[NH2:1])[C:2](O)=[O:3]>>CC1(C)N[NH:1][C:2]1(O)[OH:3]
broken N1–H4; formed N1–C2, O3–H4
activation energy 56 ± 1 kcal/mol, reaction energy +24 ± 1 kcal/mol

C[C:1](C)([NH:2]N)[C:3](=O)[OH:4]>>C[C:1](C)=[N:2]N.[O+]#[C-:3].[OH2:4]
broken C1–C3, N2–H5, C3–O4; formed O4–H5
activation energy 65 ± 1 kcal/mol, reaction energy +25 ± 1 kcal/mol

C[C:1](C)([NH:2][NH2:3])[C:4](=O)O>>C[C:1](C)=[NH:2].O=[C:4](O)[NH2:3]
broken C1–C4, N2–N3; formed N3–C4
activation energy 69 ± 1 kcal/mol, reaction energy -19 ± 1 kcal/mol

C[C:1](C)(NN)[C:2](=O)[OH:3]>>C[CH:1](C)NN.O=[C:2]=[O:3]
broken C1–C2, O3–H4; formed C1–H4
activation energy 77 ± 1 kcal/mol, reaction energy -2 ± 1 kcal/mol

C[C:2](C(=O)O)([CH3:1])[NH:3]N>>C/[C:2](C(=O)O)=[N:3]\N.[CH4:1]
broken C1–C2, N3–H4; formed C1–H4
activation energy 77 ± 2 kcal/mol, reaction energy +12 ± 1 kcal/mol

---

CC[C:3](C)([C:2](=C=[CH:1]C)C=N)[SH:4]>>CC[C:3](C)=[S:4].C[CH2:1]C#[C:2]C=N
broken C2–C3, S4–H5; formed C1–H5
activation energy 49 ± 1 kcal/mol, reaction energy +22 ± 1 kcal/mol

C[CH:1]=C=[C:2](C=N)[C:3](C)(S)[CH2:4]C>>C/[C:3](S)=[CH:4]\C.C[CH2:1]C#[C:2]C=N
broken C2–C3, C4–H5; formed C1–H5
activation energy 61 ± 1 kcal/mol, reaction energy +26 ± 1 kcal/mol

CCC(C)(C(C=N)=[C:2]=[CH:1]C)[SH:3]>>CCC1(C)C(C=N)=[C:2]([CH2:1]C)[S:3]1
broken S3–H4; formed C1–H4, C2–S3
activation energy 65 ± 1 kcal/mol, reaction energy -21 ± 1 kcal/mol

CC=C=C(C(C)(CC)[SH:3])[CH:1]=[NH:2]>>CC=C=C1C(C)(CC)[S:3][NH:2][CH2:1]1
broken N2–H4, S3–H5; formed C1–H4, N2–S3, N2–H5
activation energy 93 ± 2 kcal/mol, reaction energy 0 ± 1 kcal/mol

CC=C=[C:1](C(C)(S)CC)[CH:2]=[NH:3]>>CC=C=[CH:1]C(C)(S)CC.[CH:2]#[N:3]
broken C1–C2, N3–H4; formed C1–H4
activation energy 98 ± 1 kcal/mol, reaction energy +12 ± 1 kcal/mol

---

C#Cc1cccc[n+:1]1[C:2](C)(C)[CH3:3]>>C#Cc1cccc[nH+:1]1.C[C:2](C)=[CH2:3]
broken N1–C2, C3–H4; formed N1–H4
activation energy 39 ± 1 kcal/mol, reaction energy +12 ± 1 kcal/mol

---

C[C@H]1CO[CH2:1][C@@:2](F)([Cl:3])C1=O>>CC1CO[CH:1]=[C:2](F)C1=O.[ClH:3]
broken C1–H4, C2–Cl3; formed Cl3–H4
activation energy 61 ± 1 kcal/mol, reaction energy +12 ± 1 kcal/mol

C[C@@H:1]1C(=O)[C@](F)(Cl)C[O:3][CH2:2]1>>C[C:1](C(=O)C(F)(Cl)C[OH:3])=[CH2:2]
broken C1–H4, C2–O3; formed O3–H4
activation energy 69 ± 1 kcal/mol, reaction energy +9 ± 1 kcal/mol

C[C@H:1]1COC[C@@](F)(Cl)C1=[O:2]>>C[C:1]1=C([OH:2])C(F)(Cl)COC1
broken C1–H3; formed O2–H3
activation energy 76 ± 1 kcal/mol, reaction energy +4 ± 1 kcal/mol

C[C@@H]1C(=O)[C@](F)(Cl)[CH2:3][O:2][CH2:1]1>>CC(C(=O)C(F)(Cl)[CH:3]=[O:2])[CH3:1]
broken C1–O2, C3–H4; formed C1–H4
activation energy 92 ± 2 kcal/mol, reaction energy +5 ± 1 kcal/mol